Calculated reactions, lowest barriers found (gas phase, electronic energies; reactants and products apart; from a machine-learned potential)

**C=CC(CN)OC/C=C/CN**

| product | reaction energy (eV) | barrier (eV) | kind |
|---|---|---|---|
| C=CC(=O)CN.C=CCCN | -0.03 ± 0.03 | 2.00 ± 0.03 |  |
| C/C=C\OC/C=C/CN.C=N | 0.91 ± 0.03 | 2.49 ± 0.03 |  |
| C=C[C@@H](CN)OCC[C@H]1CN1 | 0.46 ± 0.03 | 3.51 ± 0.03 |  |

**C/N=C1\C2C(=O)N12**

| product | reaction energy (eV) | barrier (eV) | kind |
|---|---|---|---|
| CN=C=NC=C=O | -1.12 ± 0.02 | 0.62 ± 0.02 |  |
| CN=C=CN=C=O | -1.64 ± 0.02 | 0.69 ± 0.02 |  |
| C=NC1=NC(=O)C1 | -1.49 ± 0.02 | 1.74 ± 0.02 |  |

**C=CCOC(C=C)C(F)F**

| product | reaction energy (eV) | barrier (eV) | kind |
|---|---|---|---|
| C=CC.C=CC(=O)C(F)F | 0.12 ± 0.03 | 2.01 ± 0.03 | loss of propene |
| C/C=C/C(F)F.C=CC=O | -0.04 ± 0.03 | 2.03 ± 0.03 |  |
| C=CCO/C(C=C)=C/F.F | 0.74 ± 0.03 | 3.13 ± 0.03 | loss of hydrogen fluoride |

**CNC(C)NPC**

| product | reaction energy (eV) | barrier (eV) | kind |
|---|---|---|---|
| C/C=N/PC.CN | 0.77 ± 0.02 | 2.06 ± 0.02 | loss of methylamine |
| C[NH2+]C(C)[N-]PC | 1.88 ± 0.02 | 2.12 ± 0.02 | [1,3] hydrogen shift |
| C/C=N\C.CPN | 0.68 ± 0.02 | 2.55 ± 0.02 |  |
| C=CNC.CPN | 0.72 ± 0.02 | 2.66 ± 0.02 |  |
| C.C/N=C/NPC | 0.21 ± 0.02 | 3.81 ± 0.02 | loss of methane |
| CC1NCP(C)N1.[H][H] | 0.47 ± 0.02 | 3.84 ± 0.02 | loss of hydrogen |

**CCSS/C(C)=C(\C)CN**

| product | reaction energy (eV) | barrier (eV) | kind |
|---|---|---|---|
| CC(=S)C(C)CN.CC=S | 1.05 ± 0.03 | 1.81 ± 0.03 |  |
| C=C(CN)C(C)=S.CCS | 1.05 ± 0.03 | 2.30 ± 0.03 |  |
| C=C(C)C(=C)SSCC.N | 0.59 ± 0.03 | 2.42 ± 0.03 | loss of ammonia |
| CCSS[C@@H](C)[C@]1(C)CN1 | 0.41 ± 0.03 | 2.98 ± 0.03 |  |
| C/C(CN)=C(/C)SS.C=C | 1.23 ± 0.03 | 3.41 ± 0.03 | loss of ethylene |

**C/C=C(/Cl)C#N.CP(C)NS**

| product | reaction energy (eV) | barrier (eV) | kind |
|---|---|---|---|
| C[C@@H]([C@@H](Cl)C#N)N(S)P(C)C | -0.78 ± 0.03 | 2.20 ± 0.03 | addition |

**CN1C(=C=S)C12BC2**

| product | reaction energy (eV) | barrier (eV) | kind |
|---|---|---|---|
| C=C1BN(C)C1=C=S | -3.20 ± 0.02 | 0.42 ± 0.03 |  |
| C/N=C1\C(=S)C12BC2 | -0.57 ± 0.02 | 1.02 ± 0.09 | [1,3] shift of a group |
| CN1C2=C3SBCC321 | -0.95 ± 0.02 | 1.07 ± 0.02 |  |
| C=NC1(C#CS)BC1 | -0.92 ± 0.02 | 1.47 ± 0.03 |  |
| CN/C(C#[S+])=C1[BH-]=C/1 | -2.08 ± 0.02 | 2.24 ± 0.02 |  |

**C[C@H](C(=O)CF)[C@@H](C)S**

| product | reaction energy (eV) | barrier (eV) | kind |
|---|---|---|---|
| C[C@H]1S[C@](O)(CF)[C@H]1C | 0.14 ± 0.03 | 1.91 ± 0.03 |  |
| C/C=C(\O)CF.C=CS | 1.41 ± 0.03 | 2.53 ± 0.03 |  |
| C/C=C(/C)C(=O)CF.S | 0.87 ± 0.03 | 2.99 ± 0.03 | loss of hydrogen sulfide |
| C[C@H](/C(O)=C\F)[C@@H](C)S | 0.60 ± 0.03 | 3.05 ± 0.03 | [1,3] hydrogen shift |
| C=CC(C)C(=O)CF.S | 0.92 ± 0.03 | 3.15 ± 0.03 | loss of hydrogen sulfide |
| C=CC(C)S.O=CCF | 1.31 ± 0.03 | 3.50 ± 0.03 |  |

**C=CC(C=O)OC/C=C/S(C)(=O)=O**

| product | reaction energy (eV) | barrier (eV) | kind |
|---|---|---|---|
| C=CC1=COC(CS(C)(=O)=O)CO1 | -0.79 ± 0.04 | 1.83 ± 0.04 |  |
| C=CC(C=O)OC/C=C/S(=C)(=O)O | 2.07 ± 0.04 | 2.83 ± 0.04 | [1,3] hydrogen shift |
| C=CC(C=O)OCC=C=S(C)(=O)O | 2.35 ± 0.04 | 2.87 ± 0.04 | [1,3] hydrogen shift |
| C.C=CC(C=O)O/C=C/C=S(=O)=O | 1.30 ± 0.04 | 4.10 ± 0.04 | loss of methane |

**CC1=C=CC2=C1CO2**

| product | reaction energy (eV) | barrier (eV) | kind |
|---|---|---|---|
| C=C1C(=O)C=C=C1C | -2.06 ± 0.09 | 1.05 ± 0.09 | ring opening |
| CC1=C2COC2=C=C1 | 0.31 ± 0.09 | 2.68 ± 0.01 | [1,5] hydrogen shift |

**O/C=N\C(=C\O)CF**

| product | reaction energy (eV) | barrier (eV) | kind |
|---|---|---|---|
| C=C(C=O)/N=C\O.F | -0.07 ± 0.02 | 1.13 ± 0.02 | loss of hydrogen fluoride |
| O=CN1[C@H](CF)[C@@H]1O | 0.28 ± 0.02 | 2.07 ± 0.02 |  |
| O[C@@H]1C(CF)=N[C@@H]1O | 0.62 ± 0.02 | 2.15 ± 0.02 | ring closure (ring of 4) |

**C=CC([SiH3])OC/C=C\C=O**

| product | reaction energy (eV) | barrier (eV) | kind |
|---|---|---|---|
| C=CC(=O)[SiH3].C=CCC=O | 0.22 ± 0.03 | 1.91 ± 0.03 |  |
| C[C@@H]1[SiH2][C@H]1OC/C=C\C=O | 0.40 ± 0.03 | 2.37 ± 0.03 |  |